Computed barriers and reaction energies (electronic energies, gas phase; products apart, ions in contact)

CC(C)[CH:3]1C(=[CH2:1])[S:2]1 → CC(C)/[CH:3]=C1\[CH2:1][S:2]1 ([1,3] shift of a group): broken S2–C3; formed C1–S2; barrier 37.5 ± 2.1 kcal/mol, energy change 2.6 ± 0.5 kcal/mol

CC(C)[CH:3]1C(=[CH2:1])[S:2]1 → CC(C)[CH:3]1C(=[S:2])[CH2:1]1 ([1,3] shift of a group): broken S2–C3; formed C1–C3; barrier 40.9 ± 2.1 kcal/mol, energy change 10.7 ± 0.5 kcal/mol

C=C1[S:1][CH:2]1[CH:3](C)C → C=C([SH:1])[CH:2]=[C:3](C)C (rearrangement): broken S1–C2, C3–H4; formed S1–H4; barrier 51.6 ± 0.5 kcal/mol, energy change -6.0 ± 0.5 kcal/mol

C=[C:1]1[S:2][CH:3]1C(C)C → C=[C:1]=[C:3](C(C)C)[SH:2] (rearrangement): broken C1–S2, C3–H4; formed S2–H4; barrier 64.2 ± 2.1 kcal/mol, energy change 9.0 ± 0.5 kcal/mol

C=C1[S:1][CH:2]1[CH:3](C)[CH3:4] → C=C1[S:1][C@H:3](C)[C@H:2]1[CH3:4] (rearrangement): broken S1–C2, C3–C4; formed S1–C3, C2–C4; barrier 64.4 ± 0.5 kcal/mol, energy change -8.7 ± 0.5 kcal/mol

CC(C)C1[C:2](=[CH2:1])[S:3]1 → CC(C)C([C:2]#[CH:1])[SH:3] (rearrangement): broken C1–H4, C2–S3; formed S3–H4; barrier 73.0 ± 0.5 kcal/mol, energy change 12.1 ± 0.5 kcal/mol

O=[C:1]1[O:2][C@@:3]2(Cl)O[C@@H:4]12 → O=[C:1]=[CH:4]O[C:3](Cl)=[O:2] (rearrangement): broken C1–O2, C3–C4; barrier 22.9 ± 0.5 kcal/mol, energy change -25.5 ± 0.5 kcal/mol

O=[C:1]1[O:2][C@@:3]2(Cl)[O:4][C@@H:5]12 → Cl[C:3](=[O:2])[CH:5]=[O:4].[O+]#[C-:1] (loss of carbon monoxide): broken C1–O2, C1–C5, C3–O4; barrier 23.1 ± 0.5 kcal/mol, energy change -35.9 ± 0.5 kcal/mol

Cl[C@@:3]12[O:2]C(=[O:1])[C@@H:5]1[O:4]2 → Cl[C:3](=[O:4])[CH:5]1C(=[O:2])[O:1]1 (rearrangement): broken O2–C3, O4–C5; formed O1–C5; barrier 30.4 ± 0.5 kcal/mol, energy change -24.7 ± 0.5 kcal/mol

C=CN1S[C@@:1]2(C[C@H]1CN)[CH2:2][O:3]2 → C=CN1S[C@@H:1]([CH:2]=[O:3])C[C@H]1CN (rearrangement): broken C1–O3, C2–H4; formed C1–H4; barrier 46.1 ± 0.8 kcal/mol, energy change -20.0 ± 0.8 kcal/mol

C=CN1S[C@@:1]2(C[O:2]2)[CH2:3][C@@H]1CN → C=CN1S[C:1](C[OH:2])=[CH:3]C1CN (rearrangement): broken C1–O2, C3–H4; formed O2–H4; barrier 56.1 ± 0.8 kcal/mol, energy change -9.3 ± 0.8 kcal/mol

C=C[N:1]1[C@H](CN)C[C@:3]2([S:2]1)[CH2:4][O:5]2 → C=C[N-:1]C(CN)C[C:3](=[SH+:2])[CH:4]=[O:5] (rearrangement): broken N1–S2, C3–O5, C4–H6; formed S2–H6; barrier 64.9 ± 0.9 kcal/mol, energy change 17.8 ± 2.1 kcal/mol

C1O[C@@]12C[C@H](C[NH2:3])N([CH:2]=[CH2:1])S2 → C1O[C@@]12C[C@@H]1C[NH:3][C@@H:2]([CH3:1])N1S2 (rearrangement): broken N3–H4; formed C1–H4, C2–N3; barrier 65.0 ± 0.8 kcal/mol, energy change -15.0 ± 0.8 kcal/mol

C(=[CH2:1])[N:2]1S[C@]2(CO2)C[C@H]1C[NH2:3] → [CH-]1[CH2:1][NH:3]CC2CC3(CO3)S[NH+:2]12 (rearrangement): broken N3–H4; formed C1–N3, N2–H4; barrier 81.9 ± 0.8 kcal/mol, energy change 57.9 ± 0.8 kcal/mol

C=CN1S[C@]2(CO2)C[C@H:1]1[CH2:2][NH2:3] → C=CN1SC2(CO2)C[CH2:1]1.[CH2:2]=[NH:3] (fragmentation): broken C1–C2, N3–H4; formed C1–H4; barrier 106.1 ± 0.8 kcal/mol, energy change 27.2 ± 0.8 kcal/mol

COC/[CH:1]=C/[CH:2](OC)[O:3]C=[CH2:4] → COC[CH:1](/C=[CH:2]\OC)[CH2:4]C=[O:3] ([3,3] sigmatropic shift): broken C2–O3; formed C1–C4; barrier 32.9 ± 0.5 kcal/mol, energy change -13.7 ± 0.4 kcal/mol

C=COC(OC)/[CH:1]=C/[CH2:2][O:3][CH3:4] → C=COC(OC)[CH2:1]C=[CH2:2].[O:3]=[CH2:4] (loss of formaldehyde): broken C2–O3, C4–H5; formed C1–H5; barrier 51.6 ± 0.5 kcal/mol, energy change 8.3 ± 0.4 kcal/mol

COC/[CH:1]=C/[CH:2](OC)O[CH:3]=[CH2:4] → COC[CH:1]1C=[C:2](OC)O[CH2:3][CH2:4]1 (rearrangement): broken C2–H5; formed C1–C4, C3–H5; barrier 67.0 ± 0.5 kcal/mol, energy change -24.7 ± 0.5 kcal/mol

C=COC(/C=[CH:1]/[CH2:2][O:3]C)OC → C=COC(C=[C:1]=[CH2:2])OC.C[OH:3] (loss of methanol): broken C1–H4, C2–O3; formed O3–H4; barrier 82.3 ± 0.5 kcal/mol, energy change 27.2 ± 0.5 kcal/mol

C[CH:1]([SiH:2](C)C)[C:3](C)(C)[F:4] → C[CH:1]=[C:3](C)C.C[SiH:2](C)[F:4] (fragmentation): broken C1–Si2, C3–F4; formed Si2–F4; barrier 34.6 ± 0.7 kcal/mol, energy change -21.4 ± 0.6 kcal/mol

CC([SiH](C)C)[C:1](C)([CH3:2])[F:3] → CC([SiH](C)C)[C:1](C)=[CH2:2].[FH:3] (loss of hydrogen fluoride): broken C1–F3, C2–H4; formed F3–H4; barrier 56.0 ± 0.6 kcal/mol, energy change 15.8 ± 0.6 kcal/mol

CC(C)(F)[CH:1](C)[SiH:2](C)[CH3:3] → CC(C)(F)/[C:1](C)=[SiH:2]/C.[CH4:3] (loss of methane): broken C1–H4, Si2–C3; formed C3–H4; barrier 94.5 ± 0.6 kcal/mol, energy change 47.2 ± 0.6 kcal/mol

CC(C)(F)[CH:1](C)[SiH:2](C)[CH3:3] → CC(C)(F)[CH2:1]C.C[SiH:2]=[CH2:3] (fragmentation): broken C1–Si2, C3–H4; formed C1–H4; barrier 96.8 ± 0.7 kcal/mol, energy change 49.4 ± 0.6 kcal/mol

C[CH:1]([SiH:2](C)C)[C:3](C)(C)F → C[CH2:1][Si:2](C)(C)[C:3](C)(C)F (rearrangement): broken C1–C3, Si2–H4; formed C1–H4, Si2–C3; barrier 111.5 ± 2.1 kcal/mol, energy change -3.0 ± 0.6 kcal/mol

O[C@H:1]([O:2]P)[C@H:3]1C[SiH2:4]1 → O/[CH:1]=[CH:3]\C[SiH2:4][O:2]P (rearrangement): broken C1–O2, C3–Si4; formed O2–Si4; barrier 23.6 ± 0.5 kcal/mol, energy change -45.6 ± 0.5 kcal/mol

P[O:3][C@H:2]([C@H]1C[SiH2]1)[OH:1] → C1[SiH2]C1[CH:2]=[O:1].P[OH:3] (fragmentation): broken O1–H4, C2–O3; formed O3–H4; barrier 39.7 ± 0.5 kcal/mol, energy change 8.5 ± 0.5 kcal/mol

O[C@@H:1]([C@H]1C[SiH2]1)[O:2][PH2:3] → O[C:1](C1C[SiH2]1)=[O:2].[PH3:3] (fragmentation): broken C1–H4, O2–P3; formed P3–H4; barrier 70.2 ± 0.5 kcal/mol, energy change -2.0 ± 0.5 kcal/mol

PO[C@@H:2]([OH:1])[C@H:3]1C[SiH2]1 → PO/[CH:2]=[C:3]1\C[SiH2]1.[OH2:1] (loss of water): broken O1–C2, C3–H4; formed O1–H4; barrier 72.1 ± 0.5 kcal/mol, energy change 25.3 ± 0.5 kcal/mol

FC(F)(F)/[CH:1]=C/[CH:2](Cl)[O:3]C=[CH2:4] → FC(F)(F)[CH:1](/C=[CH:2]/Cl)[CH2:4]C=[O:3] ([3,3] sigmatropic shift): broken C2–O3; formed C1–C4; barrier 39.5 ± 0.8 kcal/mol, energy change -15.1 ± 0.8 kcal/mol

FC(F)(F)/C=C/[CH:1](Cl)OC=[CH2:2] → FC(F)(F)/C=C/[C-:1](Cl)/[O+]=C\[CH3:2] ([1,4] hydrogen shift): broken C1–H3; formed C2–H3; barrier 56.0 ± 0.8 kcal/mol, energy change 39.8 ± 2.1 kcal/mol

C=CO[CH:2](/[CH:1]=C/C(F)(F)F)[Cl:3] → C=CO[CH:2]=[C:1]=CC(F)(F)F.[ClH:3] (loss of hydrogen chloride): broken C1–H4, C2–Cl3; formed Cl3–H4; barrier 60.7 ± 0.8 kcal/mol, energy change 34.0 ± 0.8 kcal/mol

FC(F)(F)/[CH:1]=C/C(Cl)O[CH:2]=[CH2:3] → FC(F)(F)[C:1]1=C[C@H](Cl)O[C@@H:2]1[CH3:3] (rearrangement): broken C1–H4; formed C1–C2, C3–H4; barrier 84.0 ± 0.8 kcal/mol, energy change -21.3 ± 0.8 kcal/mol

C=CO[CH:1](Cl)/C=C/[C:2](F)(F)[F:3] → C=CO/[C:1](Cl)=C/C=[C:2](F)F.[FH:3] (loss of hydrogen fluoride): broken C1–H4, C2–F3; formed F3–H4; barrier 88.8 ± 0.8 kcal/mol, energy change 25.6 ± 0.8 kcal/mol

FC(F)(F)/[CH:1]=[CH:2]/C(Cl)OC=[CH2:3] → FC(F)(F)[CH2:1][C@@H:2]1[C@H](Cl)OC=[CH:3]1 (rearrangement): broken C3–H4; formed C1–H4, C2–C3; barrier 93.5 ± 0.9 kcal/mol, energy change -21.6 ± 0.8 kcal/mol

OB(O)/[CH:1]=C/[CH:2](Cl)[O:3]C=[CH2:4] → OB(O)[CH:1](/C=[CH:2]/Cl)[CH2:4]C=[O:3] ([3,3] sigmatropic shift): broken C2–O3; formed C1–C4; barrier 29.0 ± 0.7 kcal/mol, energy change -19.3 ± 0.7 kcal/mol

OB(O)/[CH:1]=C/[CH:2](Cl)[O:3]C=[CH2:4] → OB(O)[CH:1](/C=[CH:2]\Cl)[CH2:4]C=[O:3] ([3,3] sigmatropic shift): broken C2–O3; formed C1–C4; barrier 29.2 ± 0.7 kcal/mol, energy change -20.2 ± 0.7 kcal/mol

C=[CH:4][O:3][CH:2](Cl)/C=[CH:1]/B(O)O → C=[C:4]=[O:3].OB(O)[CH2:1]/C=[CH:2]/Cl (loss of ketene): broken C2–O3, C4–H5; formed C1–H5; barrier 48.8 ± 0.7 kcal/mol, energy change 3.7 ± 0.7 kcal/mol

C=[CH:4][O:3][CH:2](Cl)/C=[CH:1]/B(O)O → C=[C:4]=[O:3].OB(O)[CH2:1]/C=[CH:2]\Cl (loss of ketene): broken C2–O3, C4–H5; formed C1–H5; barrier 51.5 ± 0.7 kcal/mol, energy change 2.2 ± 0.7 kcal/mol

OB(O)/C=[CH:1]/[CH:2](Cl)[O:3]C=[CH2:4] → C(=[O:3])[CH3:4].OB(O)C=[C:1]=[CH:2]Cl (loss of acetaldehyde): broken C1–H5, C2–O3; formed C4–H5; barrier 59.0 ± 0.7 kcal/mol, energy change 12.2 ± 0.7 kcal/mol

C=[CH:3]OC(Cl)/[CH:2]=[CH:1]/B(O)O → C=[C:3]1O[C@H](Cl)[C@H:2]1[CH2:1]B(O)O (rearrangement): broken C3–H4; formed C1–H4, C2–C3; barrier 91.5 ± 0.7 kcal/mol, energy change -8.3 ± 0.7 kcal/mol

N#CC[CH:2](/C=[CH:1]\C=O)[O:3]C=[CH2:4] → N#CC/[CH:2]=C/[CH:1](C=O)[CH2:4]C=[O:3] ([3,3] sigmatropic shift): broken C2–O3; formed C1–C4; barrier 28.7 ± 0.8 kcal/mol, energy change -16.4 ± 0.8 kcal/mol

N#CC[CH:2](/C=[CH:1]\C=O)[O:3]C=[CH2:4] → N#CC/[CH:2]=C\[CH:1](C=O)[CH2:4]C=[O:3] ([3,3] sigmatropic shift): broken C2–O3; formed C1–C4; barrier 35.3 ± 0.8 kcal/mol, energy change -13.9 ± 0.8 kcal/mol

CO/C=C/[CH:1](C#[N:4])[O:2]C=[CH2:3] → CO/C=C/[CH:1]=C=[N:4][CH2:3]C=[O:2] ([3,3] sigmatropic shift): broken C1–O2; formed C3–N4; barrier 35.7 ± 0.7 kcal/mol, energy change 8.1 ± 0.7 kcal/mol

O=C(O)C[CH:2](/C=[CH:1]\Br)[O:3]C=[CH2:4] → O=C(O)C/[CH:2]=C/[CH:1](Br)[CH2:4]C=[O:3] ([3,3] sigmatropic shift): broken C2–O3; formed C1–C4; barrier 37.8 ± 0.8 kcal/mol, energy change -17.5 ± 0.8 kcal/mol

O=C(O)C[CH:2](/[CH:1]=C\Br)[O:3]C=[CH2:4] → C(=[O:3])[CH3:4].O=C(O)C[CH:2]=[C:1]=CBr (loss of acetaldehyde): broken C1–H5, C2–O3; formed C4–H5; barrier 55.8 ± 0.8 kcal/mol, energy change 19.2 ± 0.8 kcal/mol

C=CO[CH:2](/C=[CH:1]\Br)[CH2:3]C(O)=[O:4] → C=CO/[CH:2]=C/[CH:1](Br)[O:4]C(O)=[CH2:3] ([3,3] sigmatropic shift): broken C2–C3; formed C1–O4; barrier 58.8 ± 0.8 kcal/mol, energy change 34.0 ± 0.8 kcal/mol

C=COC(CC(=[O:3])[OH:4])/[CH:2]=[CH:1]\Br → C=CO[C@H]1CC(=[O:4])[O:3][C@@H:2]1[CH2:1]Br (rearrangement): broken O4–H5; formed C1–H5, C2–O3; barrier 64.7 ± 0.8 kcal/mol, energy change -9.8 ± 0.8 kcal/mol

C=COC(/C=C\Br)[CH2:1][C:2](=O)[OH:3] → C=COC(/C=C\Br)[CH:1]=[C:2]=O.[OH2:3] (loss of water): broken C1–H4, C2–O3; formed O3–H4; barrier 80.2 ± 0.8 kcal/mol, energy change 39.7 ± 0.8 kcal/mol

C[O:3][C:1]1([O-])C=CC(=O)C=[CH:2]1 → C[O:3][CH:2]1C=C([O-])C=C[C:1]1=O ([1,2] shift of a group): broken C1–O3; formed C2–O3; barrier 8.9 ± 0.4 kcal/mol, energy change 0.4 ± 0.4 kcal/mol

O=C1C=C[C:2]([O-:1])([O:4][CH3:3])C=C1 → [CH2:3]=[O:4].[O-]c1cc[c:2]([OH:1])cc1 (loss of formaldehyde): broken C2–O4, C3–H5; formed O1–H5; barrier 19.5 ± 0.4 kcal/mol, energy change -1.7 ± 0.5 kcal/mol

O=C1C=CC(O[CH3:3])([O-:1])[CH:2]=C1 → [O-]C1=C[C@@H:2]2[C@]([OH:1])(C=C1)O[CH2:3]2 (rearrangement): broken C3–H4; formed O1–H4, C2–C3; barrier 47.5 ± 0.4 kcal/mol, energy change 8.9 ± 0.4 kcal/mol